Calculated reactions (gas phase, electronic energies; from a machine-learned potential, ±2 kJ/mol)

Start: C#CC(C=N)C(C)=S

| product | barrier (kJ/mol) | kind |
|---|---|---|
| C#N.C=C=CC(C)=S | 151 | loss of hydrogen cyanide |
| Cc1sccc1C=N | 154 |  |
| C#CC(C=N)C(=C)S | 265 | [1,3] hydrogen shift |
| C#C/C=C\N.C=C=S | 271 |  |
| C=C=CC=N.C=C=S | 277 |  |